Calculated reactions, lowest barriers found (electronic energies, gas phase; products apart; machine-learned potential, ±0.7 kcal/mol)

**CO[C@H]1C[C@](C)(N)C(=O)O1**
* COC(=O)C(C)(N)CC=O, barrier 49.7 kcal/mol, reaction energy 3.8 kcal/mol
* COC(O)CC(C)=N.[C-]#[O+], barrier 64.7 kcal/mol, reaction energy 22.6 kcal/mol  (loss of carbon monoxide)
* COC1C=C(C)C(=O)O1.N, barrier 67.5 kcal/mol, reaction energy 14.1 kcal/mol  (loss of ammonia)
* CO[C@H]1C[C@]2(C)N[C@]2(O)O1, barrier 68.9 kcal/mol, reaction energy 35.8 kcal/mol
* COC(=O)CC(C)(N)C=O, barrier 69.7 kcal/mol, reaction energy 4.9 kcal/mol
* C=C1CC(OC)OC1=O.N, barrier 76.9 kcal/mol, reaction energy 18.0 kcal/mol  (loss of ammonia)